Calculated reaction path (gas phase, electronic energies; machine-learned potential, ±0.6 kcal/mol)

SC1N=N1 → N#N.[CH]S (retro-[2+1] cycloaddition)

Reactant (Å):
S 0.678 1.031 -0.874
C 0.226 -0.255 0.243
N -0.243 0.134 1.592
N -1.125 -0.268 0.843
H -0.141 0.660 -1.866
H 0.725 -1.209 0.176

Transition state (Å), 20.7 kcal/mol above it:
S 0.240 1.216 -0.828
C 0.391 -0.367 -0.206
N -0.927 -0.986 0.698
N -0.511 -0.366 1.577
H -0.662 0.928 -1.778
H 1.297 -0.577 0.348

Product (Å), at -9.0 kcal/mol:
S 0.585 1.319 -1.119
C 0.849 -0.243 -0.664
N -1.847 -1.404 1.548
N -1.033 -0.822 1.999
H -0.328 1.135 -2.093
H 1.600 -0.138 0.137

Changing bonds at start, saddle and product (Å; atoms numbered as listed): C2–N3 1.48, 1.71, 3.68; C2–N4 1.48, 2.00, 3.31


CCC1CC1=C=N → C=C1C(=N)C1CC ([1,3] shift of a group)

Reactant (Å):
C 0.172 1.318 -1.533
C 0.506 1.281 -0.048
C 0.774 -0.123 0.430
C 0.425 -0.534 1.846
C -0.368 -1.019 0.700
C -1.366 -1.688 0.236
N -2.388 -2.216 -0.212
H -0.731 0.741 -1.733
H 0.010 2.338 -1.877
H 0.981 0.888 -2.124
H 1.380 1.902 0.159
H -0.325 1.693 0.529
H 1.653 -0.598 0.007
H 1.071 -1.239 2.349
H -0.028 0.216 2.482
H -2.273 -3.192 -0.470

Transition state (Å), 43.3 kcal/mol above it:
C 0.355 1.601 -1.830
C -0.071 1.175 -0.429
C 0.447 -0.175 -0.066
C 0.805 -1.049 2.095
C -0.134 -0.971 1.006
C -1.315 -1.563 0.902
N -2.456 -1.983 0.828
H -0.017 0.899 -2.574
H -0.029 2.591 -2.072
H 1.441 1.631 -1.911
H 0.270 1.921 0.299
H -1.161 1.162 -0.345
H 1.439 -0.470 -0.389
H 1.238 -1.983 2.429
H 1.275 -0.127 2.403
H -2.595 -2.891 0.396

Product (Å), at +6.2 kcal/mol:
C -0.407 1.309 -1.759
C -0.085 1.133 -0.281
C 0.529 -0.222 0.001
C 0.708 -0.855 2.639
C 0.372 -0.871 1.355
C -0.356 -1.404 0.261
N -1.201 -2.260 -0.135
H -1.124 0.559 -2.090
H -0.830 2.293 -1.956
H 0.492 1.202 -2.365
H 0.603 1.913 0.050
H -0.991 1.236 0.318
H 1.463 -0.426 -0.519
H 0.294 -1.579 3.326
H 1.401 -0.121 3.026
H -1.375 -2.139 -1.132

Changing bonds at start, saddle and product (Å; atoms numbered as listed): C3–C4 1.51, 2.36, 2.72; C3–C6 2.66, 2.44, 1.50


CC#CCOC(=N)CCN → C=C=C(C)NC(=O)CCN ([3,3] sigmatropic shift)

Reactant (Å):
C -1.955 0.603 -0.013
O -1.401 1.281 1.112
C -0.336 0.708 1.761
N 0.551 1.442 2.289
C -0.280 -0.785 1.918
C -1.044 0.625 -1.157
C -0.237 0.640 -2.053
C 0.750 0.642 -3.126
C 0.398 -1.546 0.761
N 1.705 -1.050 0.360
H -2.870 1.141 -0.241
H -2.220 -0.424 0.243
H 0.358 2.419 2.070
H -1.284 -1.184 2.081
H 0.296 -0.955 2.825
H 1.197 1.628 -3.232
H 0.285 0.376 -4.073
H 1.541 -0.076 -2.916
H -0.237 -1.547 -0.123
H 0.504 -2.584 1.073
H 1.614 -0.100 0.023
H 2.316 -0.996 1.166

Transition state (Å), 33.3 kcal/mol above it:
C -2.623 0.822 -0.158
O -1.629 0.926 1.501
C -0.454 0.502 1.225
N 0.391 1.227 0.507
C -0.098 -0.925 1.571
C -1.653 0.829 -1.123
C -0.423 0.853 -1.351
C 0.756 0.791 -2.218
C 0.841 -1.623 0.583
N 2.206 -1.117 0.509
H -3.207 1.714 0.019
H -3.112 -0.111 0.086
H 0.003 2.167 0.456
H -1.036 -1.478 1.653
H 0.352 -0.927 2.568
H 1.321 1.719 -2.165
H 0.435 0.627 -3.245
H 1.413 -0.023 -1.913
H 0.398 -1.570 -0.413
H 0.886 -2.681 0.840
H 2.171 -0.104 0.467
H 2.710 -1.359 1.351

Product (Å), at -19.8 kcal/mol:
C -2.564 -0.413 -1.331
O 0.665 1.361 2.431
C 0.170 0.791 1.475
N 0.129 1.433 0.258
C -0.292 -0.641 1.547
C -1.517 0.343 -1.127
C -0.416 1.044 -0.984
C 0.370 1.530 -2.168
C 0.736 -1.565 0.871
N 2.077 -1.527 1.435
H -3.549 0.017 -1.469
H -2.483 -1.493 -1.355
H 0.578 2.336 0.286
H -1.268 -0.769 1.085
H -0.366 -0.883 2.605
H 0.481 2.616 -2.128
H -0.130 1.271 -3.096
H 1.370 1.093 -2.161
H 0.803 -1.318 -0.188
H 0.371 -2.591 0.933
H 2.438 -0.581 1.421
H 2.049 -1.794 2.411

Changing bonds at start, saddle and product (Å; atoms numbered as listed): C1–O2 1.43, 1.94, 5.27; N4–C7 4.49, 2.06, 1.41